Calculated start, saddle point and product (gas phase, no zero-point energy; from a machine-learned potential, ±2 kJ/mol)

CCN(N)C(S)[SiH2]C → CC[NH+](N)C([S-])[SiH2]C ([1,3] hydrogen shift)

22
reactant, positions in Å
C -1.198 -2.407 1.128
C 0.034 -1.550 1.354
N 0.332 -0.655 0.239
N 1.577 0.016 0.431
C -0.711 0.333 -0.020
S -1.839 -0.181 -1.365
Si -0.060 2.078 -0.384
C 0.906 2.216 -1.969
H -1.314 -3.099 1.961
H -2.103 -1.808 1.061
H -1.103 -2.975 0.205
H 0.906 -2.193 1.481
H -0.079 -0.966 2.284
H 2.312 -0.629 0.171
H 1.711 0.251 1.414
H -1.393 0.431 0.838
H -0.930 -0.126 -2.344
H -1.291 2.892 -0.497
H 0.693 2.615 0.770
H 0.312 1.886 -2.821
H 1.819 1.627 -1.923
H 1.173 3.259 -2.142

22
transition state, 115 kJ/mol above the reactant
C -1.192 -2.384 1.139
C 0.094 -1.584 1.198
N 0.271 -0.704 0.025
N 1.590 -0.162 -0.080
C -0.789 0.373 -0.115
S -1.528 -0.214 -1.684
Si -0.161 2.152 -0.205
C 0.674 2.618 -1.795
H -1.267 -2.998 2.036
H -2.069 -1.742 1.084
H -1.204 -3.034 0.267
H 0.955 -2.253 1.212
H 0.136 -0.963 2.098
H 2.198 -0.915 -0.380
H 1.898 0.132 0.844
H -1.483 0.272 0.722
H -0.232 -1.086 -1.105
H -1.378 2.966 0.002
H 0.726 2.400 0.963
H 0.009 2.414 -2.632
H 1.588 2.046 -1.932
H 0.918 3.681 -1.789

22
product, +77 kJ/mol relative to the reactant
C -1.266 -2.452 0.809
C 0.033 -1.724 1.076
N 0.337 -0.652 0.083
N 1.651 -0.093 0.255
C -0.766 0.438 0.001
S -1.775 0.043 -1.424
Si -0.149 2.209 -0.237
C 0.677 2.517 -1.869
H -1.407 -3.189 1.597
H -2.112 -1.771 0.789
H -1.240 -2.963 -0.151
H 0.879 -2.413 1.049
H 0.027 -1.228 2.047
H 2.291 -0.858 0.439
H 1.616 0.492 1.084
H -1.298 0.342 0.954
H 0.275 -1.024 -0.875
H -1.350 3.036 -0.030
H 0.801 2.568 0.863
H -0.007 2.275 -2.678
H 1.570 1.901 -1.967
H 0.970 3.564 -1.944

Bond lengths, start to saddle to product (Å; atoms in order): S6–H17 1.34, 1.67, 2.37; N3–H17 2.92, 1.30, 1.03


C=NC(N)(F)Cl → C=NC(=N)F.Cl (loss of hydrogen chloride)

10
reactant, positions in Å
C -0.744 1.600 -0.096
N 0.323 0.971 0.163
C 0.524 -0.372 -0.279
N 0.734 -1.206 0.828
F 1.617 -0.390 -1.072
Cl -0.809 -1.028 -1.388
H -0.829 2.614 0.276
H -1.567 1.175 -0.667
H 0.049 -1.032 1.550
H 0.725 -2.179 0.562

10
transition state, 80 kJ/mol above the reactant
C -0.614 1.635 -0.147
N 0.460 1.044 0.176
C 0.845 -0.208 -0.057
N 0.676 -1.228 0.743
F 1.749 -0.340 -0.981
Cl -1.777 -1.100 -0.804
H -0.717 2.668 0.162
H -1.391 1.086 -0.689
H -0.291 -1.314 1.057
H 1.082 -2.091 0.416

10
product, +7 kJ/mol relative to the reactant
C -0.388 1.477 -0.253
N 0.725 1.123 0.251
C 1.177 -0.148 -0.065
N 0.508 -1.211 0.026
F 2.459 -0.127 -0.414
Cl -2.522 -1.026 0.872
H -0.793 2.441 0.027
H -0.948 0.855 -0.948
H -1.265 -1.200 0.560
H 1.070 -2.029 -0.182

Bond lengths, start to saddle to product (Å; atoms in order): C3–Cl6 1.85, 2.87, 3.92; N4–H9 1.01, 1.02, 1.85; Cl6–H9 3.06, 2.39, 1.31


CN[C@@H]1CO[C@@H](N)S1 → C/N=C/COC(N)S

18
reactant, positions in Å
C 0.469 2.865 0.072
N 0.974 1.571 0.504
C -0.025 0.547 0.512
C 0.547 -0.761 1.057
O -0.245 -1.832 0.602
C -0.364 -1.718 -0.805
N -1.392 -2.524 -1.347
S -0.716 0.053 -1.133
H -0.306 3.194 0.762
H 1.275 3.594 0.097
H 0.044 2.842 -0.938
H 1.737 1.286 -0.098
H -0.861 0.891 1.120
H 1.579 -0.862 0.700
H 0.546 -0.777 2.144
H 0.588 -1.991 -1.265
H -2.280 -2.290 -0.925
H -1.195 -3.505 -1.196

18
transition state, 188 kJ/mol above the reactant
C 0.092 2.874 0.339
N 0.698 1.566 0.489
C 0.161 0.588 1.115
C 0.689 -0.810 1.009
O -0.276 -1.615 0.416
C -0.136 -1.648 -1.082
N -1.152 -2.511 -1.564
S -0.189 -0.033 -1.836
H -0.596 3.052 1.159
H 0.865 3.637 0.324
H -0.447 2.863 -0.610
H 1.294 1.261 -0.291
H -0.698 0.788 1.744
H 1.632 -0.805 0.449
H 0.879 -1.176 2.021
H 0.842 -2.119 -1.226
H -2.028 -2.010 -1.623
H -1.256 -3.321 -0.966

18
product, +72 kJ/mol relative to the reactant
C 0.172 3.090 0.778
N 0.765 1.774 0.635
C 0.071 0.784 1.016
C 0.603 -0.616 0.929
O -0.323 -1.483 0.291
C -0.042 -1.758 -1.069
N -0.893 -2.791 -1.550
S -0.313 -0.342 -2.195
H -0.834 3.063 1.208
H 0.815 3.701 1.408
H 0.131 3.563 -0.201
H 0.472 0.520 -1.536
H -0.939 0.893 1.425
H 1.568 -0.606 0.416
H 0.749 -1.008 1.936
H 0.999 -2.069 -1.154
H -1.859 -2.504 -1.475
H -0.767 -3.627 -0.997

Bond lengths, start to saddle to product (Å; atoms in order): N2–H12 1.01, 1.03, 2.53; C3–S8 1.85, 3.04, 3.42; S8–H12 2.93, 2.50, 1.34